Calculated reactions, lowest barriers found (electronic energies, gas phase; reactants and products apart; closed-shell steps only)

reaction, reaction energy, barrier (kcal/mol)
BrC1N=NS1.OCC1=CNC1>>OC[C@@H]1CN[C@H]1N1N=C(Br)S1  -33.1 ± 0.8  18.7 ± 0.8
BrC1N=NS1.OCC1=CNC1>>OC[C@@]1(N2NS[C@@H]2Br)C=NC1  -16.5 ± 0.8  22.4 ± 0.8
CNC(C)=C=C(CCl)SC#N>>CN/C(C)=C(\C#N)C(=S)CCl  -28.2 ± 0.8  31.3 ± 0.8
O=[N+]([O-])[C@@H]1CC[C@H]1CCl>>ClCC1=CCC1.O=NO  24.6 ± 0.6  55.1 ± 0.7
O=[N+]([O-])[C@@H]1CC[C@H]1CCl>>ClCC1C=CC1.O=NO  25.5 ± 0.6  56.3 ± 0.7
O=[N+]([O-])[C@@H]1CC[C@H]1CCl>>[O-]/[N+](O)=C\CC/C=C\Cl  11.4 ± 0.6  58.4 ± 0.6
O=[N+]([O-])[C@@H]1CC[C@H]1CCl>>O=NO[C@@H]1CC[C@H]1CCl  2.1 ± 0.6  62.6 ± 0.6
O=[N+]([O-])[C@@H]1CC[C@H]1CCl>>[O-]/[N+](O)=C1\CCC1CCl  15.2 ± 0.6  67.7 ± 0.6
O=[N+]([O-])[C@@H]1CC[C@H]1CCl>>[O-][N+]1=CC(CCl)CCO1  5.8 ± 0.6  78.9 ± 0.7
CN1CCC(N)CO1>>C=NCCC(N)CO  -20.0 ± 0.6  61.6 ± 0.6
CN1CCC(N)CO1>>CN1CC=CCO1.N  17.0 ± 0.6  78.3 ± 0.6
CN1CCC(N)CO1>>CN1CCC=CO1.N  14.2 ± 0.6  78.3 ± 0.6
CN1CCC(N)CO1>>CN[C@@H]1C[C@@H](N)CO1  -28.1 ± 0.6  83.4 ± 0.6
O=[N+]([O-])[C@@H]1CC[C@@H]1C(F)F>>O=NO[C@@H]1CC[C@@H]1C(F)F  1.9 ± 0.7  62.4 ± 0.7
O=[N+]([O-])[C@@H]1CC[C@@H]1C(F)F>>ON1OC(F)(F)[C@H]2CC[C@H]21  -1.9 ± 0.7  63.5 ± 2.1
O=[N+]([O-])[C@@H]1CC[C@@H]1C(F)F>>[O-][N+]1=CC(C(F)F)CCO1  3.8 ± 0.7  76.2 ± 0.8
O=[N+]([O-])[C@@H]1CC[C@@H]1C(F)F>>[O-][N+]1=CCCC(C(F)F)O1  4.3 ± 0.7  76.7 ± 2.1
COC(O)CP>>CO.O=CCP  13.6 ± 0.4  46.5 ± 0.4
COC(O)CP>>CO.O/C=C/P  20.6 ± 0.4  67.3 ± 0.4
COC(O)CP>>COC(C)OP  -4.7 ± 0.4  98.0 ± 0.4
COC(O)CP>>COCC(O)P  9.9 ± 0.4  102.0 ± 0.4
CS[C@@H]1CC[C@H]1S>>CSCCCC=S  -1.7 ± 0.5  64.5 ± 0.5
CS[C@@H]1CC[C@H]1S>>CCC(C=S)SC  -5.4 ± 0.5  67.2 ± 0.5
CS[C@@H]1CC[C@H]1S>>CS.SC1=CCC1  26.6 ± 0.5  76.8 ± 0.5
CS[C@@H]1CC[C@H]1S>>CSC1C=CC1.S  26.9 ± 0.5  77.0 ± 0.5
CS[C@@H]1CC[C@H]1S>>C=C(S)C(C)SC  -3.0 ± 0.5  86.9 ± 2.1
O=C[C@@H]1CC[C@H]1c1ccncc1>>CCC(C=C=O)c1ccncc1  -3.3 ± 0.8  71.9 ± 2.2
O=C[C@@H]1CC[C@H]1c1ccncc1>>C=CC=O.C=Cc1ccncc1  19.2 ± 0.8  72.4 ± 2.2
O=C[C@@H]1CC[C@H]1c1ccncc1>>O=C=CCC/C=C1\C=CN=CC1  26.8 ± 0.8  77.4 ± 0.9
N=CC1CCNC(=O)S1>>N=CC1CCN=C(O)S1  11.6 ± 0.6  46.1 ± 0.6
N=CC1CCNC(=O)S1>>N=CC(S)CCN=C=O  14.1 ± 0.6  64.6 ± 0.6
N=CC1CCNC(=O)S1>>O=C1N=CC(S)CCN1  6.5 ± 0.6  83.5 ± 0.7
N=CC1CCNC(=O)S1>>C=CC(C=N)SC(=N)O  30.9 ± 0.6  84.3 ± 0.6
N=CC1CCNC(=O)S1>>C=NC1CCNC(=O)S1  7.1 ± 0.6  101.8 ± 3.1
N=CC1CCNC(=O)S1>>C=NC(=O)SC(C)C=N  24.0 ± 0.6  105.6 ± 0.7
OC[C@@H]1CC[C@H]1C1CCC1>>O/C=C\CCCC1CCC1  -5.1 ± 0.4  68.7 ± 2.0
OC[C@@H]1CC[C@H]1C1CCC1>>C=C.C=C[C@@H]1CC[C@H]1CO  22.2 ± 0.4  70.3 ± 2.0
OC12C=CN1C2>>OC1=CC=NC1  -55.4 ± 0.4  12.9 ± 0.4
OC12C=CN1C2>>C=[N+]1[CH-]C=C1O  32.1 ± 0.6  40.0 ± 2.0
OC12C=CN1C2>>O=C1C=CNC1  -64.3 ± 0.4  42.4 ± 0.4
CC#C[C@@H]1CC[C@@H]1CO>>C=C1CCC1C#CC.O  15.8 ± 0.4  75.6 ± 0.4
CC#C[C@@H]1CC[C@@H]1CO>>CC=C=CC/C=C/CO  1.4 ± 0.4  77.8 ± 2.0
CC#C[C@@H]1CC[C@@H]1CO>>C/C=C1\OC[C@H]2CC[C@@H]12  -22.1 ± 0.4  79.4 ± 0.4
CC#C[C@@H]1CC[C@@H]1CO>>CC1=C[C@@H]2CC[C@@H]2CO1  -27.5 ± 0.4  80.3 ± 0.4